[1,2] hydrogen shift: 10 computed examples (gas phase, electronic energies; closed-shell steps only; ±0.6 kcal/mol)

(barrier, reaction energy; kcal/mol)
- C=C1NN1CC#CC(C)C → C=C1[N-][NH+]1CC#CC(C)C: 43.3, 15.2
- O/N=C1/OP(F)SC1O → [O-]/[NH+]=C1/OP(F)SC1O: 58.5, 14.4
- CC(=S)C(F)C/C=N\O → CC(=S)C(F)C[C]NO: 79.6, 38.7
- NSN(C#CS)N[SiH3] → NS[N+](=C=C[S-])N[SiH3]: 41.2, 2.9
- CCC1COCC(C(=O)O)=N1 → CCC1=[NH+]/C(=C(/[O-])O)COC1: 67.3, 20.2
- PC1(Cl)CC=NN1 → PC1(Cl)C[C]NN1: 76.2, 39.3
- COCOCC1=NNC1 → COCOCC1[CH-][NH+]=N1: 50.0, 26.8
- C/C(=C\N)N=C=NC#CO → C/C(=C\N)N=C=[N+]=C=C[O-]: 60.0, 9.0
- CO/C(C)=C1\C=NOC1 → CO/C(C)=C1\[C]NOC1: 73.2, 36.3
- COCOCC1=NNC1 → COCOCC1=[NH+][N-]C1: 69.3, 28.1